Computed barriers for different R in [R]C#C with hydrogen fluoride (addition) (gas phase, no zero-point energy; relative to separate molecules; lowest routes found)

R = cyclopropyl: C#CC1CC1.F → C=C(F)C1CC1

barrier, reaction energy (eV)
- hydroxy  1.70 ± 0.01  -1.75 ± 0.01
- 4-aminophenyl  2.04 ± 0.03  -1.14 ± 0.03
- H  2.22 ± 0.01  -1.16 ± 0.01
- fluoromethyl  2.11 ± 0.02  -1.24 ± 0.02
- allyl  2.04 ± 0.02  -1.19 ± 0.02
- hydroxymethyl  1.88 ± 0.02  -1.23 ± 0.02
- methyl  2.06 ± 0.01  -1.19 ± 0.01
- difluoromethyl  2.21 ± 0.02  -1.27 ± 0.02
- methoxymethyl  2.07 ± 0.02  -1.21 ± 0.02
- methylsulfonyl  2.20 ± 0.02  -1.29 ± 0.02
- cyclopropyl  2.01 ± 0.02  -1.21 ± 0.02
- isopropenyl  2.06 ± 0.02  -1.23 ± 0.02
- propargyl  2.05 ± 0.02  -1.28 ± 0.02
- dimethylphosphino  1.91 ± 0.02  -0.97 ± 0.02
- carboxy  2.29 ± 0.02  -1.28 ± 0.02